Isomers by computed energy, kcal/mol (gas phase, electronic energies; best shapes found; machine-learned potential)

S/N=C1\CNCC=N1 < C1CN2S3=NC23CN1 < C=NCCN=C=NS < S=NC1=NCCNC1 < [S-]NC1=NCC[NH+]=C1
0.0, 8.9 ± 2.1, 16.5 ± 2.1, 17.7 ± 2.1, 18.0 ± 2.1

CCC(=S)O[SiH3] < C/C=C(\S)O[SiH3] < CC([SiH3])C(=O)S
0.0, 15.9 ± 0.4, 18.8 ± 0.4